Lowest calculated barriers found (electronic energies, gas phase; reactants and products apart; ±0.7 kcal/mol)

Reactant: BrC1C=CC1.C=C=NC=O
Product: C=C1N=CO[C@@H]2C[C@@H](Br)[C@H]12
Barrier: 19 kcal/mol
Reaction energy: -47 kcal/mol

Reactant: BrC1C=CC1.C=C=NC=O
Product: C=C1N=CO[C@H]2[C@@H]1C[C@@H]2Br
Barrier: 20 kcal/mol
Reaction energy: -47 kcal/mol

* * *

Reactant: CC1=CC(Cl)=NC(F)(Cl)N1
Product: Cc1cc(Cl)nc(F)n1.Cl
Barrier: 15 kcal/mol
Reaction energy: -6 kcal/mol

Reactant: CC1=CC(Cl)=NC(F)(Cl)N1
Product: CC(=N)/C=C(Cl)\N=C(\F)Cl
Barrier: 36 kcal/mol
Reaction energy: 29 kcal/mol

Reactant: CC1=CC(Cl)=NC(F)(Cl)N1
Product: Cc1cc(Cl)nc(Cl)n1.F
Barrier: 37 kcal/mol
Reaction energy: -4 kcal/mol